Calculated reactions, lowest barriers found (gas phase, no zero-point energy; reactants and products apart; closed-shell steps only; machine-learned potential)

reaction, barrier, reaction energy (kcal/mol)
C=C(C)SC#CC#N >> C=C(C)C1=C(C#N)S1  51.0 ± 2.1  +9.3 ± 0.6
C=C(C)SC#CC#N >> C#CC.N#CC=C=S  53.4 ± 0.6  +24.2 ± 0.6
C=C(C)SC#CC#N >> C=C=C.N#CC=C=S  56.0 ± 0.6  +25.6 ± 0.6
C=C(C)SC#CC#N >> C=C=C.N#CC#CS  74.4 ± 0.6  +39.1 ± 0.6
CCC#COCC(C)C >> C=C(C)C.CCC=C=O  34.8 ± 0.4  -15.0 ± 0.4
CCC#COCC(C)C >> CCC(=C=O)CC(C)C  63.4 ± 0.4  -37.1 ± 0.4
CCC#COCC(C)C >> CC[C@H]1[C]OC[C@H](C)C1  65.2 ± 0.4  +8.4 ± 0.4
CCC#COCC(C)C >> C=CC.CCC#COC  93.7 ± 0.4  +27.8 ± 0.4
C=NC#C/N=C\C >> C=CN=C=CN=C  47.4 ± 0.5  -6.2 ± 0.5
C=NC#C/N=C\C >> C/C=N\[C]C1=NC1  47.8 ± 0.5  +23.1 ± 0.5
C=NC#C/N=C\C >> C=C[N-]C=C=[N+]=C  48.6 ± 0.5  +8.4 ± 0.5
CC/C=C/C(C)=N/CC >> CCN/C(C)=C\C1CC1  60.4 ± 0.6  +12.2 ± 0.6
CC/C=C/C(C)=N/CC >> C/C=C\C=C(\C)NCC  64.8 ± 0.6  +1.9 ± 0.6
CC/C=C/C(C)=N/CC >> C.C=NC(=C)/C=C/CC  78.8 ± 0.6  +22.5 ± 0.6
CC/C=C/C(C)=N/CC >> CCC/C=C(/C)N1CC1  80.7 ± 0.6  +21.1 ± 0.6
CC(NS)OO >> CC([O-])[NH+]=S.O  39.0 ± 2.0  -2.1 ± 0.4
CC(NS)OO >> CC([O-])N=[SH+].O  45.0 ± 2.1  +17.8 ± 2.0
CC(NS)OO >> C/C=N/S.OO  54.2 ± 0.4  +16.6 ± 0.4
N=c1oocc1Cl.PCC(P)=S >> PC[C@]1(P)NC2=C(Cl)[C@@H](OO2)S1  36.6 ± 0.8  +26.7 ± 0.8